Computed reactions, easiest found (electronic energies, gas phase; relative to separate molecules; products apart, ions in contact; closed-shell steps only; from a machine-learned potential)

Start: CP1OC[C@@H]2C[C@]21C
1. CC1CC=COP1C; barrier 26 ± 2 kcal/mol   energy change -56 ± 1 kcal/mol

Start: O=NSN1CC1.SC1=C2SC12
1. [O-]/[N+](SN1CC1)=C1/SC=C1S; barrier 10 ± 1 kcal/mol   energy change -70 ± 1 kcal/mol

Start: CC(CS)CC(C)(C)P
1. C=C(C)CC(C)(C)P.S; barrier 73 ± 1 kcal/mol   energy change 18 ± 1 kcal/mol
2. C=S.CCCC(C)(C)P; barrier 78 ± 1 kcal/mol   energy change 26 ± 1 kcal/mol
3. CC(C)=P.CC(C)CS; barrier 84 ± 1 kcal/mol   energy change 17 ± 1 kcal/mol
4. CC(C)=CC(C)CS.P; barrier 87 ± 1 kcal/mol   energy change 19 ± 1 kcal/mol
5. CCC(S)CC(C)(C)P; barrier 91 ± 1 kcal/mol   energy change 0 ± 1 kcal/mol

Start: CCOC(F)=C=C=C(C)N
1. CCOC(F)C#CC(C)=N; barrier 50 ± 1 kcal/mol   energy change -10 ± 1 kcal/mol
2. CCOC(F)=C=CC(C)=N; barrier 53 ± 1 kcal/mol   energy change -9 ± 1 kcal/mol

Start: C/N=C/[C@@](C)(Cl)O[C@@H](C)OC
1. C=N/C=C(\C)OC(C)OC.Cl; barrier 48 ± 1 kcal/mol   energy change 17 ± 1 kcal/mol
2. CN/C=C(/C)Cl.COC(C)=O; barrier 56 ± 1 kcal/mol   energy change -10 ± 1 kcal/mol
3. C.C/N=C/C(C)(Cl)OC(C)=O; barrier 102 ± 1 kcal/mol   energy change -16 ± 1 kcal/mol

Start: CC(Br)C(=C=S)SCCl
1. CC(Br)C#CS.S=CCl; barrier 51 ± 1 kcal/mol   energy change 38 ± 1 kcal/mol
2. C=CBr.SC#CSCCl; barrier 61 ± 1 kcal/mol   energy change 44 ± 1 kcal/mol
3. CC(Br)C=C=S.S=CCl; barrier 68 ± 1 kcal/mol   energy change 23 ± 1 kcal/mol

Start: CC(O)C(=O)S.C[Si]1(C)CC1=N
1. CC(O[Si](C)(C)CC=N)C(=O)S; barrier 16 ± 1 kcal/mol   energy change -77 ± 1 kcal/mol

Start: CC(C)(C)O[N+](=O)/C=C\F
1. CC(C)(C)OC(F)C=[N+]=O; barrier 40 ± 1 kcal/mol   energy change 1 ± 1 kcal/mol
2. C/[O+]=N\C=C/F.CC(C)=O; barrier 73 ± 1 kcal/mol   energy change -2 ± 1 kcal/mol
3. CC(C)(C)/[O+]=N\O/C=C\F; barrier 76 ± 1 kcal/mol   energy change 14 ± 1 kcal/mol